Lowest calculated barriers found (electronic energies, gas phase; reactants and products apart; ±0.7 kcal/mol)

Start: C[C@H]1C=C[C@@H]2[C@H]1[C@@]2(C)[SiH3]
  C=C([SiH3])[C@@H]1C=CC[C@@H]1C   ΔE -5.1 kcal/mol, barrier 42.2 kcal/mol
  CC1=CC=CC(C)([SiH3])C1   ΔE -15.8 kcal/mol, barrier 51.5 kcal/mol
  CC1=CC(C)([SiH3])C=CC1   ΔE -15.6 kcal/mol, barrier 53.1 kcal/mol

Start: F[C@H]1C[C@@]12NO2.NSC(O)[SiH3]
  N=C1CC1F.NSC(O)[SiH2]O   ΔE -81.5 kcal/mol, barrier 28.3 kcal/mol

Start: CCN(C#N)C(O)N(C)N
  CCNC#N.CN(N)C=O   ΔE -1.3 kcal/mol, barrier 25.9 kcal/mol
  CCN(C#N)C=O.CNN   ΔE 5.6 kcal/mol, barrier 69.0 kcal/mol
  C=NC(O)N(C#N)CC.N   ΔE -6.4 kcal/mol, barrier 73.9 kcal/mol  (loss of ammonia)
  CCN1[C]NCN(N)C1O   ΔE 14.1 kcal/mol, barrier 88.2 kcal/mol
  CCN1C(=N)CN(N)C1O   ΔE -16.5 kcal/mol, barrier 90.1 kcal/mol